Computed reactions, easiest found (electronic energies, gas phase; relative to separate molecules; products apart, ions in contact; closed-shell steps only; from a machine-learned potential)

Reactions of C/N=C1\CC(C)=C=C(N)N1C
→ C/N=C1\CC(C)=CC(=N)N1C: ΔE -45.8 ± 0.8 kcal/mol; barrier 19.6 ± 0.8 kcal/mol
→ CNC1=[N+](C)C([NH-])=C=C(C)C1: ΔE 16.0 ± 0.8 kcal/mol; barrier 58.3 ± 0.9 kcal/mol

* * *

Reactions of ClC1CCNC1
→ C1=CCNC1.Cl: ΔE 20.0 ± 0.4 kcal/mol; barrier 54.0 ± 0.4 kcal/mol
→ C1=CNCC1.Cl: ΔE 15.6 ± 0.4 kcal/mol; barrier 54.6 ± 0.5 kcal/mol
→ Cl[C-]1CC[NH2+]C1: ΔE 66.7 ± 0.4 kcal/mol; barrier 73.8 ± 0.4 kcal/mol
→ C1N[C@H]2C[C@@H]12.Cl: ΔE 49.2 ± 0.4 kcal/mol; barrier 82.6 ± 0.4 kcal/mol
→ C=NCCCCl: ΔE 11.9 ± 0.4 kcal/mol; barrier 83.7 ± 2.0 kcal/mol

* * *

Reactions of NCO[Si]1(N)CN1
→ C=O.N[Si]1(N)CN1: ΔE 26.2 ± 0.5 kcal/mol; barrier 35.2 ± 0.5 kcal/mol
→ C=N.N[Si]1(O)CN1: ΔE 16.0 ± 0.5 kcal/mol; barrier 49.4 ± 0.5 kcal/mol
→ CN[Si](=N)OCN: ΔE 0.0 ± 0.5 kcal/mol; barrier 57.0 ± 0.5 kcal/mol
→ N=C[SiH](N)OCN: ΔE 1.3 ± 0.5 kcal/mol; barrier 74.1 ± 0.5 kcal/mol

* * *

Reactions of CB(C[C@H](F)Cl)[C@@H](C)N
→ C=CF.CB(Cl)C(C)N: ΔE -1.0 ± 0.6 kcal/mol; barrier 16.9 ± 0.6 kcal/mol
→ C[B-](C)(C=[NH2+])CC(F)Cl: ΔE 8.8 ± 0.6 kcal/mol; barrier 17.3 ± 0.7 kcal/mol
→ C[BH-](CC=[NH2+])CC(F)Cl: ΔE 17.6 ± 0.6 kcal/mol; barrier 32.7 ± 0.6 kcal/mol
→ C=C(F)Cl.CBC(C)N: ΔE 39.1 ± 0.6 kcal/mol; barrier 44.1 ± 0.6 kcal/mol
→ C/C=[NH+]\[BH-](C)CC(F)Cl: ΔE -4.9 ± 0.6 kcal/mol; barrier 47.0 ± 0.6 kcal/mol
→ CB(/C=C/F)C(C)N.Cl: ΔE 15.0 ± 0.6 kcal/mol; barrier 52.0 ± 0.6 kcal/mol
→ CB(/C=C\F)C(C)[NH3+].[Cl-]: ΔE 4.3 ± 0.6 kcal/mol; barrier 56.0 ± 0.6 kcal/mol
→ C[B-]1(CC(F)Cl)CC1[NH3+]: ΔE 30.6 ± 0.6 kcal/mol; barrier 62.7 ± 0.6 kcal/mol
→ CB(/C=C\Cl)C(C)N.F: ΔE 13.6 ± 0.6 kcal/mol; barrier 65.7 ± 0.6 kcal/mol

* * *

Reactions of CC/C(=C\C=N/C=N)C(C)C
→ CCC(/C=C\N=C=N)C(C)C: ΔE -3.6 ± 0.8 kcal/mol; barrier 37.9 ± 0.8 kcal/mol
→ CCC1(C(C)C)C=CN=CN1: ΔE -18.6 ± 0.8 kcal/mol; barrier 40.1 ± 0.8 kcal/mol
→ CC[C@H](C(C)C)[C@@H]1C=NC=N1: ΔE -13.7 ± 0.8 kcal/mol; barrier 81.3 ± 0.8 kcal/mol

* * *

Reactions of CN1/C(=C/Cl)OCOC1(C)O
→ CC(=O)N(C)/C(=C/Cl)OCO: ΔE -4.8 ± 0.8 kcal/mol; barrier 45.1 ± 0.8 kcal/mol
→ C.CN1C(=O)OCO/C1=C\Cl: ΔE -5.4 ± 0.8 kcal/mol; barrier 78.2 ± 0.8 kcal/mol

* * *

Reactions of CCC/N=C(\N)N(C)S
→ CCCNC(=N)[NH+](C)[S-]: ΔE 10.2 ± 0.6 kcal/mol; barrier 49.7 ± 0.7 kcal/mol
→ C=NC(=N)N(C)S.CC: ΔE 26.8 ± 0.6 kcal/mol; barrier 69.4 ± 0.6 kcal/mol
→ CN(S)C1(N)CCCN1: ΔE 1.9 ± 0.6 kcal/mol; barrier 76.8 ± 0.6 kcal/mol

* * *

Reactions of CC1(Cl)CN=N1
→ C=C(C)Cl.N#N: ΔE -57.7 ± 0.4 kcal/mol; barrier 30.8 ± 2.1 kcal/mol
→ C=N/N=C(\C)Cl: ΔE -11.2 ± 0.4 kcal/mol; barrier 35.4 ± 0.4 kcal/mol
→ C=N/N=C(/C)Cl: ΔE -12.6 ± 0.4 kcal/mol; barrier 43.1 ± 0.4 kcal/mol
→ CC12CN1N2Cl: ΔE 44.7 ± 0.4 kcal/mol; barrier 62.6 ± 0.5 kcal/mol
→ C=C1CN=N1.Cl: ΔE 21.1 ± 0.4 kcal/mol; barrier 63.3 ± 0.4 kcal/mol
→ CC1=NN(Cl)C1: ΔE 21.1 ± 0.4 kcal/mol; barrier 66.1 ± 2.0 kcal/mol
→ CC1=CN=N1.Cl: ΔE 53.0 ± 0.5 kcal/mol; barrier 69.0 ± 0.5 kcal/mol

* * *

Reactions of COC1=C(O)C=CC1
→ COC1C=CC=C1O: ΔE 4.0 ± 0.3 kcal/mol; barrier 37.0 ± 0.3 kcal/mol
→ CC1(O)C=CCC1=O: ΔE -22.1 ± 0.3 kcal/mol; barrier 45.5 ± 2.0 kcal/mol
→ COC1CC=CC1=O: ΔE -10.6 ± 0.3 kcal/mol; barrier 70.5 ± 0.4 kcal/mol

* * *

Reactions of C=C1CCC1=O.CN[C@@]12N[C@@H]1N2
→ CN([C@]1(C)CCC1=O)[C@@]12N[C@@H]1N2: ΔE -21.3 ± 0.8 kcal/mol; barrier 62.3 ± 0.8 kcal/mol

* * *

Reactions of CC1=C=CNCS1
→ CC#C/C=[NH+]\C[S-]: ΔE 19.8 ± 0.5 kcal/mol; barrier 26.1 ± 0.5 kcal/mol
→ C#CC(C)=S.C=N: ΔE 19.7 ± 0.5 kcal/mol; barrier 34.6 ± 0.5 kcal/mol
→ CC=C=CNC=S: ΔE -15.6 ± 0.5 kcal/mol; barrier 47.5 ± 0.5 kcal/mol

* * *

Reactions of C/C=C(\CC)C(N)CC
→ CCC1NC1(CC)CC: ΔE 6.6 ± 0.6 kcal/mol; barrier 73.7 ± 0.6 kcal/mol
→ C/C=C/C(=C/C)CC.N: ΔE 9.3 ± 0.6 kcal/mol; barrier 75.5 ± 0.6 kcal/mol
→ CC[C@H](N)C1[C@H](C)[C@H]1C: ΔE 5.2 ± 0.6 kcal/mol; barrier 78.0 ± 0.6 kcal/mol
→ C=C/C(=C\CC)CC.N: ΔE 12.4 ± 0.6 kcal/mol; barrier 78.6 ± 0.6 kcal/mol
→ C.C=CC(=C)C(N)CC: ΔE 18.5 ± 0.6 kcal/mol; barrier 81.8 ± 0.6 kcal/mol